Calculated reaction path (gas phase, no zero-point energy; machine-learned potential, ±0.03 eV)

CCOC(Cl)(NC)C(C)C → CCO/C(=[NH+]\C)C(C)C.[Cl-] (dissociation)

26
reactant, positions in Å
C 0.8 2.8 -1.6
C 0.6 1.9 -0.4
O 0.2 0.6 -0.9
C 0.3 -0.4 0.0
Cl 2.2 -0.6 0.6
N -0.0 -1.6 -0.7
C 0.6 -1.8 -2.0
C -0.5 -0.3 1.3
C -1.9 0.1 1.0
C -0.4 -1.5 2.2
H -0.1 2.8 -2.2
H 1.0 3.8 -1.3
H 1.6 2.4 -2.2
H 1.4 1.8 0.3
H -0.3 2.3 0.2
H 0.1 -2.4 -0.1
H 0.2 -1.1 -2.7
H 0.3 -2.8 -2.3
H 1.7 -1.7 -1.9
H -0.0 0.6 1.8
H -2.0 1.0 0.4
H -2.4 -0.8 0.5
H -2.5 0.3 1.9
H -0.9 -2.3 1.8
H -0.9 -1.2 3.2
H 0.6 -1.7 2.4

26
transition state, 0.50 eV above the reactant
C 0.6 2.8 -1.6
C 0.4 1.9 -0.4
O 0.1 0.6 -1.0
C -0.0 -0.4 -0.1
Cl 2.7 -1.8 0.9
N 0.3 -1.6 -0.6
C 0.9 -1.8 -1.9
C -0.6 -0.2 1.2
C -2.0 0.2 1.1
C -0.5 -1.5 2.1
H -0.2 2.8 -2.3
H 0.8 3.8 -1.3
H 1.5 2.5 -2.2
H 1.2 1.9 0.2
H -0.5 2.3 0.1
H 0.5 -2.3 0.1
H 0.4 -1.2 -2.7
H 0.8 -2.8 -2.2
H 2.0 -1.5 -1.8
H -0.0 0.6 1.7
H -2.2 1.1 0.4
H -2.6 -0.6 0.7
H -2.5 0.5 2.1
H -1.1 -2.3 1.7
H -0.9 -1.2 3.1
H 0.5 -1.8 2.2

26
product, 0.01 eV relative to the reactant
C 0.8 3.0 -1.6
C 0.4 2.1 -0.4
O 0.6 0.7 -0.9
C 0.2 -0.3 -0.1
Cl -1.0 -3.8 0.3
N 0.3 -1.4 -0.7
C 0.7 -1.6 -2.0
C -0.4 -0.1 1.3
C -1.9 -0.3 1.2
C 0.3 -1.1 2.2
H 0.1 2.8 -2.4
H 0.7 4.0 -1.3
H 1.8 2.8 -1.9
H 1.1 2.3 0.4
H -0.6 2.3 -0.1
H -0.2 -2.3 -0.2
H 0.1 -1.1 -2.7
H 0.6 -2.7 -2.2
H 1.8 -1.3 -2.1
H -0.1 0.9 1.6
H -2.3 0.5 0.5
H -2.2 -1.3 0.9
H -2.3 -0.1 2.2
H -0.0 -2.1 2.0
H -0.1 -0.9 3.2
H 1.3 -1.0 2.3

Bond lengths, start to saddle to product (Å; atoms in order): C4–Cl5 1.98, 3.22, 3.75


C=C=C(F)[C@@]1(Cl)S[C@@H]1C → C=C1SC(C)C(Cl)=C1F ([1,3] shift of a group)

15
reactant, positions in Å
C -1.0 -0.2 -3.2
C -1.1 -0.1 -1.9
C -1.2 0.0 -0.6
F -2.2 0.7 -0.0
C -0.2 -0.6 0.3
Cl -0.9 -1.7 1.4
S 1.5 -0.9 -0.3
C 0.9 0.3 0.9
C 1.3 0.3 2.3
H -1.5 -1.0 -3.8
H -0.5 0.6 -3.8
H 0.9 1.3 0.5
H 0.6 0.8 2.9
H 2.3 0.7 2.4
H 1.3 -0.8 2.7

15
transition state, 1.52 eV above the reactant
C -0.7 -0.2 -3.1
C -0.7 -0.1 -1.8
C -1.3 -0.0 -0.6
F -2.6 0.3 -0.4
C -0.6 -0.3 0.6
Cl -1.3 -1.2 1.8
S 1.3 -0.5 -0.6
C 0.7 0.4 0.8
C 1.4 0.1 2.2
H -1.5 -0.9 -3.5
H 0.0 0.2 -3.7
H 0.6 1.5 0.6
H 0.8 0.6 3.0
H 2.4 0.6 2.1
H 1.5 -0.9 2.3

15
product, -1.70 eV relative to the reactant
C -0.5 -0.4 -2.8
C -0.3 -0.1 -1.5
C -1.3 -0.2 -0.5
F -2.5 -0.7 -0.7
C -0.9 0.2 0.8
Cl -1.9 0.1 2.1
S 1.2 0.5 -0.9
C 0.5 0.7 0.9
C 1.4 -0.1 1.8
H -1.5 -0.8 -3.1
H 0.3 -0.3 -3.6
H 0.5 1.7 1.1
H 1.0 -0.0 2.8
H 2.4 0.2 1.8
H 1.4 -1.2 1.6

Changing bonds at start, saddle and product (Å; atoms numbered as listed): C5–S7 1.79, 2.26, 2.64; C2–S7 3.17, 2.43, 1.76


CC1(O)C=CCN1 → CC(=O)/C=C\CN

16
reactant, positions in Å
C 1.4 1.2 0.0
C 0.1 0.6 -0.5
O -0.3 1.5 -1.5
C 0.3 -0.8 -0.9
C -0.4 -1.6 -0.1
C -1.1 -0.9 1.0
N -0.9 0.5 0.6
H 1.2 2.2 0.4
H 1.8 0.6 0.8
H 2.1 1.3 -0.8
H -1.2 1.3 -1.6
H 0.9 -1.1 -1.8
H -0.4 -2.7 -0.3
H -2.1 -1.2 1.0
H -0.6 -1.1 1.9
H -0.7 1.1 1.3

16
transition state, 1.68 eV above the reactant
C 1.5 1.3 -0.0
C 0.3 0.6 -0.6
O -0.4 1.3 -1.5
C 0.4 -0.8 -0.9
C -0.4 -1.6 -0.2
C -1.2 -0.9 0.8
N -0.9 0.5 0.5
H 1.3 2.3 0.3
H 2.0 0.7 0.8
H 2.2 1.3 -0.8
H -1.3 1.1 -0.5
H 1.1 -1.2 -1.7
H -0.5 -2.7 -0.3
H -2.3 -1.0 0.7
H -0.9 -1.1 1.8
H -0.8 1.1 1.3

16
product, 0.26 eV relative to the reactant
C 1.8 1.3 -1.5
C 0.6 0.7 -0.8
O -0.5 1.3 -0.8
C 0.8 -0.6 -0.3
C -0.1 -1.3 0.4
C -1.5 -0.9 0.8
N -1.5 0.3 1.7
H 1.6 2.4 -1.7
H 2.7 1.2 -0.8
H 2.0 0.8 -2.4
H -1.2 1.1 1.2
H 1.7 -1.1 -0.5
H 0.1 -2.3 0.7
H -2.1 -0.7 -0.1
H -2.0 -1.7 1.4
H -2.4 0.4 2.1

Bond lengths, start to saddle to product (Å; atoms in order): C2–N7 1.46, 1.57, 3.32; O3–H11 0.96, 1.39, 2.12; N7–H11 2.36, 1.19, 1.01